Easiest reactions found, calculated (electronic energies, gas phase; reactants and products apart; machine-learned potential)

**CC#C/C(N=O)=C(/C)F**
- C=C(F)/C(C#CC)=N\O: barrier 0.88 ± 0.03 eV; ΔE -0.46 ± 0.03 eV  ([1,5] hydrogen shift)
- C=C(F)/C(C#CC)=[NH+]/[O-]: barrier 1.33 ± 0.03 eV; ΔE -0.38 ± 0.03 eV  ([1,4] hydrogen shift)
- CC#CC1=NOCC1F: barrier 2.45 ± 0.03 eV; ΔE -1.02 ± 0.03 eV
- C=C(F)C(=C=CC)N=O: barrier 3.18 ± 0.03 eV; ΔE 0.09 ± 0.03 eV  ([1,5] hydrogen shift)
- C=C=C(C#CC)N=O.F: barrier 3.42 ± 0.03 eV; ΔE 1.09 ± 0.03 eV  (loss of hydrogen fluoride)

**C=C(S)N=N.NCC(N)=C=O**
- N=NC(=S)CC(N)(C=O)CN: barrier 0.94 ± 0.03 eV; ΔE -1.23 ± 0.03 eV  (addition)
- N=NC(=S)CC(=O)C(N)CN: barrier 0.99 ± 0.03 eV; ΔE -1.37 ± 0.03 eV  (addition)
- CC(S)(N=N)C(=O)/C(N)=C/N: barrier 1.07 ± 0.03 eV; ΔE -1.88 ± 0.03 eV  (addition)

**CC1N2CC1(O)C2**
- C=NC/C(O)=C\C: barrier 1.69 ± 0.09 eV; ΔE -1.42 ± 0.02 eV
- C=C(O)C/N=C/C: barrier 1.72 ± 0.09 eV; ΔE -1.77 ± 0.02 eV
- C=NC(C)C(=C)O: barrier 1.77 ± 0.09 eV; ΔE -1.62 ± 0.02 eV
- CC(O)C12CN1C2: barrier 2.74 ± 0.02 eV; ΔE -0.52 ± 0.02 eV
- CCN1CC(=O)C1: barrier 2.97 ± 0.02 eV; ΔE -1.44 ± 0.02 eV
- CC1C(=O)CN1C: barrier 2.98 ± 0.02 eV; ΔE -1.53 ± 0.02 eV

**C=COCP(O)#[N+][O-]**
- CC1OCP(#[N+][O-])O1: barrier 1.64 ± 0.09 eV; ΔE -0.71 ± 0.09 eV
- C=CO/C=P(/O)=[NH+]/[O-]: barrier 1.72 ± 0.09 eV; ΔE 0.94 ± 0.09 eV  ([1,3] hydrogen shift)
- C=COC=P#[N+][O-].O: barrier 2.83 ± 0.09 eV; ΔE 1.52 ± 0.09 eV  (loss of water)
- [O-][N+]#P1COCCO1: barrier 3.03 ± 0.09 eV; ΔE -0.26 ± 0.09 eV